Computed reactant, transition state and product (gas phase, electronic energies; ±0.6 kcal/mol)

CC(=O)CCBr.C[O-] → C=C([O-])CCBr.CO (hydrogen transfer between molecules)

18
reactant, positions in Å
C -1.11 0.70 -2.10
Br -2.97 1.26 -1.82
C -0.36 0.62 -0.80
C 1.12 0.41 -1.02
C 1.88 0.12 0.23
O 1.61 0.41 -2.14
H -1.17 -0.26 -2.60
H -0.69 1.44 -2.78
H -0.50 1.53 -0.21
H -0.67 -0.24 -0.16
H 1.35 -0.74 0.69
H 2.93 -0.07 0.01
H 1.78 0.96 0.93
C -0.64 -1.17 2.29
O -0.24 -1.70 1.10
H -1.68 -0.77 2.29
H -0.02 -0.30 2.64
H -0.61 -1.88 3.14

18
transition state, 1.5 kcal/mol above the reactant
C -1.25 0.85 -2.10
Br -3.11 1.39 -1.84
C -0.51 0.77 -0.79
C 0.97 0.44 -1.03
C 1.71 0.16 0.19
O 1.38 0.32 -2.18
H -1.30 -0.12 -2.60
H -0.83 1.58 -2.78
H -0.58 1.72 -0.26
H -0.91 -0.00 -0.14
H 1.13 -0.87 0.63
H 2.78 0.03 0.01
H 1.51 0.89 0.97
C -0.21 -1.36 2.33
O 0.28 -1.85 1.15
H -1.26 -1.02 2.27
H 0.37 -0.49 2.71
H -0.19 -2.11 3.15

18
product, -11.9 kcal/mol relative to the reactant
C -1.38 1.22 -1.90
Br -3.27 1.69 -1.58
C -0.79 0.43 -0.76
C 0.63 -0.00 -1.19
C 1.67 0.37 -0.34
O 0.69 -0.67 -2.26
H -1.37 0.63 -2.81
H -0.89 2.17 -2.05
H -0.78 1.02 0.16
H -1.38 -0.47 -0.60
H 1.46 -1.21 0.99
H 2.69 0.15 -0.62
H 1.49 1.04 0.48
C 0.20 -1.18 2.45
O 1.29 -1.78 1.78
H -0.69 -1.11 1.82
H 0.45 -0.18 2.81
H -0.03 -1.81 3.31

Bond lengths, start to saddle to product (Å; atoms in order): C5–H11 1.11, 1.26, 2.08; H11–O15 1.90, 1.40, 0.98


CCC1=CCNC(=N)N1 → C=C/C(CC)=[NH+]\C(=N)[NH-] (ring opening)

20
reactant, positions in Å
C -1.28 1.35 -2.02
C -0.86 1.74 -0.60
C -0.09 0.66 0.09
C 1.21 0.73 0.41
C 1.84 -0.42 1.13
N 1.15 -1.66 0.77
C -0.23 -1.70 0.69
N -0.99 -2.73 0.78
N -0.81 -0.48 0.42
H -1.86 2.14 -2.48
H -1.89 0.45 -2.02
H -0.40 1.15 -2.64
H -1.74 1.98 -0.01
H -0.24 2.64 -0.63
H 1.79 1.60 0.17
H 1.81 -0.25 2.22
H 2.88 -0.53 0.84
H 1.54 -2.50 1.16
H -0.45 -3.56 1.00
H -1.79 -0.54 0.18

20
transition state, 52.6 kcal/mol above the reactant
C -1.13 1.42 -1.96
C -0.90 1.71 -0.47
C -0.07 0.65 0.17
C 1.32 0.82 0.40
C 1.94 0.05 1.32
N 1.16 -2.03 0.46
C -0.13 -1.87 0.59
N -1.19 -2.62 0.75
N -0.66 -0.49 0.46
H -1.73 2.21 -2.41
H -1.64 0.47 -2.09
H -0.18 1.37 -2.49
H -1.87 1.77 0.04
H -0.41 2.67 -0.34
H 1.86 1.49 -0.25
H 1.39 -0.43 2.11
H 3.02 0.05 1.42
H 1.40 -3.00 0.56
H -0.91 -3.59 0.84
H -1.66 -0.56 0.35

20
product, 49.4 kcal/mol relative to the reactant
C -0.86 1.60 -1.99
C -0.92 1.58 -0.46
C -0.07 0.47 0.09
C 1.36 0.75 0.12
C 2.30 0.17 0.87
N 0.85 -2.29 0.97
C -0.41 -1.98 0.89
N -1.60 -2.53 1.05
N -0.71 -0.60 0.45
H -1.43 2.44 -2.38
H -1.28 0.68 -2.40
H 0.17 1.69 -2.35
H -1.95 1.47 -0.13
H -0.55 2.53 -0.06
H 1.62 1.60 -0.48
H 2.08 -0.69 1.49
H 3.31 0.56 0.83
H 0.92 -3.27 1.23
H -1.49 -3.49 1.35
H -1.73 -0.57 0.37

Bond lengths, start to saddle to product (Å; atoms in order): C5–N6 1.46, 2.38, 2.86


C=C[O-].C[Si](C)(C)CBr → C=COC[Si](C)(C)C.[Br-] (substitution at carbon)

23
reactant, positions in Å
C -0.00 -1.21 -1.30
Br -1.20 -2.56 -2.15
Si -0.87 0.12 -0.26
C -0.55 -0.03 1.58
C -2.73 -0.22 -0.39
C -0.70 1.83 -0.97
H 0.54 -0.78 -2.13
H 0.68 -1.81 -0.72
H -0.67 -1.07 1.89
H -1.29 0.55 2.13
H 0.45 0.30 1.85
H -3.28 0.53 0.19
H -3.08 -0.17 -1.42
H -3.00 -1.20 -0.00
H -1.35 2.52 -0.44
H -1.01 1.83 -2.02
H 0.33 2.17 -0.90
C 3.50 0.22 1.27
C 2.56 -0.23 0.39
O 1.70 0.45 -0.27
H 3.60 1.28 1.49
H 4.17 -0.48 1.76
H 2.56 -1.33 0.25

23
transition state, 6.3 kcal/mol above the reactant
C 0.20 -1.01 -1.20
Br -1.27 -2.58 -2.21
Si -0.90 0.16 -0.22
C -0.52 0.01 1.61
C -2.73 -0.21 -0.38
C -0.69 1.91 -0.86
H 0.57 -0.74 -2.17
H 0.71 -1.83 -0.73
H -0.63 -1.02 1.93
H -1.24 0.61 2.19
H 0.48 0.34 1.85
H -3.29 0.54 0.20
H -3.06 -0.16 -1.42
H -2.98 -1.20 -0.01
H -1.36 2.59 -0.33
H -0.95 1.95 -1.92
H 0.34 2.24 -0.74
C 3.42 0.14 1.16
C 2.52 -0.42 0.30
O 1.67 0.22 -0.45
H 3.48 1.21 1.28
H 4.09 -0.50 1.71
H 2.52 -1.52 0.24

23
product, -24.6 kcal/mol relative to the reactant
C 0.46 -0.20 -1.25
Br -0.71 -3.48 -0.04
Si -0.88 0.52 -0.15
C -0.63 -0.02 1.62
C -2.54 -0.03 -0.80
C -0.74 2.40 -0.24
H 0.44 0.24 -2.25
H 0.31 -1.28 -1.35
H -0.70 -1.11 1.66
H -1.38 0.42 2.27
H 0.36 0.28 1.98
H -3.36 0.41 -0.24
H -2.66 0.24 -1.85
H -2.60 -1.12 -0.72
H -1.48 2.89 0.39
H -0.88 2.75 -1.26
H 0.25 2.72 0.09
C 3.47 -0.78 0.67
C 2.29 -0.91 0.06
O 1.79 0.07 -0.73
H 4.06 0.11 0.56
H 3.84 -1.60 1.27
H 1.67 -1.80 0.15

Changing bonds at start, saddle and product (Å; atoms numbered as listed): C1–Br2 2.00, 2.37, 3.69; C1–O20 2.59, 2.06, 1.45